Computed reactions, easiest found (electronic energies, gas phase; relative to separate molecules)

Reactions of N#CB(O)O.Oc1ccccc1

| product | barrier (eV) | reaction energy (eV) | kind |
|---|---|---|---|
| N=C(B(O)O)C1C=CC=CC1=O | 1.50 ± 0.04 | 0.77 ± 0.04 | addition |
| N#CB(O)OC1(O)C=CC=CC1 | 2.51 ± 0.04 | 0.74 ± 0.04 | addition |

* * *

Reactions of N#CB(O)O.O=[O+][O-]

| product | barrier (eV) | reaction energy (eV) | kind |
|---|---|---|---|
| OB(O)C1=NOOO1 | 1.02 ± 0.02 | -0.65 ± 0.03 | [3+2] cycloaddition |
| N#CB(O)OOOO | 1.77 ± 0.09 | 0.65 ± 0.03 | addition |